[1,3] hydrogen shift, calculated barrier and reaction energy (electronic energies, gas phase; closed-shell steps only)

(barrier, reaction energy; kcal/mol)
CC/C(C)=N/C#N>>C/C=C(\C)NC#N  69.3 ± 0.5  6.9 ± 0.5
C#CC(=O)CN=O>>C#C/C(O)=C\N=O  58.7 ± 0.5  -0.8 ± 2.1
CC#CC#CC(C)=N>>C=C(N)C#CC#CC  67.3 ± 0.6  3.6 ± 0.6
CONC(S)(C=O)OC>>CO[NH2+]C([S-])(C=O)OC  32.5 ± 0.6  16.8 ± 0.6
C=C1CC(=N)C(=C)N1>>C=C1CC(=N)C(C)=N1  69.6 ± 0.6  -6.6 ± 0.6
CC/C(F)=N/C>>C/C=C(\F)NC  71.0 ± 0.4  9.9 ± 0.4
[BH3-]O/C(CC)=[O+]\C>>BOC(CC)OC  15.1 ± 0.5  -21.1 ± 0.5
CCC(S)(S)NC>>CCC([S-])(S)[NH2+]C  27.6 ± 0.5  13.6 ± 0.5
CC(Cl)N(C)/C=C/O>>CC(Cl)N(C)CC=O  60.8 ± 0.6  -6.9 ± 0.6
C/C([O-])=C\C(=O)CC1CO1>>CC(=O)C/C([O-])=C/C1CO1  67.8 ± 0.5  12.4 ± 0.4
CCOCCOC/C(N)=N/N>>CCOCCO/C=C(\N)NN  64.7 ± 0.8  15.6 ± 0.8
NNC[C@H]1N=NCN(N)[C@@H]1O>>NNCC1N=NCN([NH3+])[C-]1O  72.7 ± 0.8  72.0 ± 0.8